Isomers by computed energy, kcal/mol (gas phase, no zero-point energy; best shapes found; ±0.7 kcal/mol)

CC1CN=C(C#CCF)N1 < C=CCNC(=N)C#CCF < C=CC/N=C(\N)C#CCF ≈ CC1CNC(=C=C=CF)N1 < CC(=N)C/N=C/C#CCF < CC1C[N-]C(=C=C=CF)[NH2+]1
0, 15, 17, 17, 18, 55

CC[C@]12CC[C@H](O1)[C@@H](C)O2 < CC[C@@]1(O)CC=C[C@@H](C)O1 < CCC1=CC[C@@H]([C@@H](C)O)O1 < C/C=C1\CC[C@@H]([C@@H](C)O)O1
0, 3, 7, 9